Easiest reactions found, calculated (gas phase, no zero-point energy; reactants and products apart; closed-shell steps only; from a machine-learned potential)

Reactions of C=C(C=O)O/C(C=S)=N/C

| product | barrier (kJ/mol) | reaction energy (kJ/mol) |
|---|---|---|
| C=N/C(=C\S)OC(=C)C=O | 127 ± 3 | 6 ± 3 |
| CN1CC(C=O)=[O+]/C1=C/[S-] | 144 ± 3 | 30 ± 9 |
| C=C1OC(=C=S)N(C)C1O | 211 ± 3 | 34 ± 3 |

Reactions of CNCC(=N)CO

| product | barrier (kJ/mol) | reaction energy (kJ/mol) |
|---|---|---|
| CNCC1(N)CO1 | 207 ± 2 | 56 ± 2 |
| C=C(N)CO.C=N | 263 ± 2 | 87 ± 2 |
| CNC.N#CCO | 381 ± 2 | 65 ± 2 |
| C=O.CNCC=N | 438 ± 2 | 112 ± 2 |
| CNCC#N.CO | 444 ± 2 | 54 ± 2 |

Reactions of C/C=C(\Br)NC.C1=C2CN(C1)O2

| product | barrier (kJ/mol) | reaction energy (kJ/mol) |
|---|---|---|
| C/C=C(\Br)[NH+](C)C1CN2C[C-]1O2 | 3 ± 9 | -76 ± 9 |

Reactions of CSC(Cl)N1[S+]2[C-](C)C12Cl

| product | barrier (kJ/mol) | reaction energy (kJ/mol) |
|---|---|---|
| CSC(Cl)/N=C(\Cl)C(C)=S | 97 ± 9 | -74 ± 3 |
| CSC(Cl)/N=C(/Cl)C(C)=S | 137 ± 9 | -59 ± 3 |

Reactions of CC(S)(C=N)C(N)=C=O

| product | barrier (kJ/mol) | reaction energy (kJ/mol) |
|---|---|---|
| C[C@]1(C(N)=C=O)S[C@H]1N | 103 ± 3 | -22 ± 3 |
| C[C@]1(C=N)S[C@]1(N)C=O | 108 ± 3 | -62 ± 3 |
| CC(S)(C=N)C(=N)C=O | 338 ± 9 | -39 ± 3 |

Reactions of C/C=C(\Cl)C(N)/C=N/C

| product | barrier (kJ/mol) | reaction energy (kJ/mol) |
|---|---|---|
| C/C=C(\Cl)[C@H]1N[C@@H]1NC | 243 ± 3 | 63 ± 3 |
| C/C=C(Cl)/C(N)=C\NC | 271 ± 3 | 13 ± 3 |
| C/C=C(\Cl)C([NH3+])/[C-]=N/C | 272 ± 3 | 268 ± 3 |